Isomers by computed energy, eV (electronic energies, gas phase; best shapes found; machine-learned potential)

| isomer | energy |
|---|---|
| CCNB(N)CC | 0.00 |
| CCN(N)B(C)C | 2.05 ± 0.02 |
| CCBN(N)CC | 2.55 ± 0.02 |

---

| isomer | energy |
|---|---|
| NC1=NCCOC1=O | 0.00 |
| NC1=NOCCC1=O | 1.84 ± 0.02 |
| NC(=C=O)N1CCO1 | 4.12 ± 0.02 |

---

| isomer | energy |
|---|---|
| CC(=O)P1CC(C)C1(C)C | 0.00 |
| C=C(C)P(CCC)C(C)=O | 0.13 ± 0.03 |
| C=C1COC(C)P1CCC | 0.38 ± 0.03 |

---

| isomer | energy |
|---|---|
| C#C/C(N)=N\CC | 0.00 |
| C=C=C(N)/N=C/C | 0.21 ± 0.02 |
| C=C=C(N)/N=C\C | 0.30 ± 0.02 |
| C=NC(N)=C=CC | 0.37 ± 0.02 |

---

| isomer | energy |
|---|---|
| C=C1C=[O+]C=NC([S-])=C1 | 0.00 |
| C1=NC2=CC(=CO1)CS2 | 1.23 ± 0.09 |
| C1=C2CSC1=N[C@@H]1O[C@H]21 | 2.35 ± 0.09 |

---

| isomer | energy |
|---|---|
| COCn1cnnc1C | 0.00 |
| CC12COCN1CN=N2 | 0.63 ± 0.03 |
| CC12COCN1C=[NH+][N-]2 | 1.62 ± 0.03 |
| C=NCOCC(C)=[N+]=[N-] | 1.99 ± 0.03 |
| CC12COC[NH+]1C=N[N-]2 | 2.29 ± 0.03 |